Computed reactions, easiest found (electronic energies, gas phase; products apart; machine-learned potential, ±0.8 kcal/mol)

reactant: CN[C@]1([C@@H](C=O)[C@H](N)F)CO1
product: CN[C@H](C=O)[C@@H](C=O)[C@H](N)F
barrier: 32.7 kcal/mol
reaction energy: -11.2 kcal/mol

reactant: CN[C@]1([C@@H](C=O)[C@H](N)F)CO1
product: C/N=C(/CO)[C@@H](C=O)[C@H](N)F
barrier: 33.2 kcal/mol
reaction energy: -10.1 kcal/mol

reactant: CN[C@]1([C@@H](C=O)[C@H](N)F)CO1
product: CN[C@]1([C@H](C=N)C=O)CO1.F
barrier: 52.0 kcal/mol
reaction energy: +20.4 kcal/mol

reactant: CN[C@]1([C@@H](C=O)[C@H](N)F)CO1
product: CN[C@]1([C@H]2[C@@H](O)N[C@@H]2F)CO1
barrier: 64.5 kcal/mol
reaction energy: +17.1 kcal/mol